Computed reactant, transition state and product (gas phase, electronic energies; machine-learned potential, ±0.3 kcal/mol)

C/C(O)=C(\O)CO → C=C(O)C(C)=O.O (loss of water)

15
reactant, positions in Å
C -0.963 -0.892 1.713
C 0.011 -0.291 0.761
O 1.294 -0.363 1.220
C -0.312 0.271 -0.412
O -1.637 0.308 -0.845
C 0.664 0.851 -1.397
O 1.959 0.246 -1.343
H -0.956 -0.336 2.651
H -0.668 -1.916 1.939
H -1.964 -0.888 1.297
H 1.881 -0.071 0.508
H -2.053 1.105 -0.509
H 0.233 0.756 -2.395
H 0.841 1.912 -1.212
H 1.864 -0.659 -1.653

15
transition state, 31.9 kcal/mol above the reactant
C -0.954 -0.778 1.790
C -0.025 -0.126 0.819
O 1.225 -0.070 1.107
C -0.436 0.358 -0.422
O -1.614 -0.100 -1.015
C 0.558 1.011 -1.181
O 2.038 -0.039 -1.188
H -0.789 -0.342 2.773
H -0.720 -1.840 1.860
H -1.993 -0.660 1.495
H 1.845 -0.107 -0.092
H -2.200 0.645 -1.146
H 0.363 1.187 -2.231
H 1.138 1.779 -0.690
H 1.759 -0.885 -1.557

15
product, -9.5 kcal/mol relative to the reactant
C -1.244 -0.861 1.689
C -0.239 -0.349 0.701
O 0.956 -0.378 0.926
C -0.769 0.210 -0.581
O -2.131 0.106 -0.662
C 0.017 0.749 -1.516
O 3.235 0.663 -0.465
H -0.727 -1.209 2.577
H -1.822 -1.670 1.242
H -1.952 -0.072 1.939
H 2.573 0.241 0.098
H -2.421 0.508 -1.485
H -0.403 1.147 -2.430
H 1.084 0.794 -1.374
H 4.035 0.155 -0.336

Changing bonds at start, saddle and product (Å; atoms numbered as listed): O3-H11 0.97, 1.35, 1.92; C6-O7 1.43, 1.82, 3.39; O7-H11 1.88, 1.11, 0.97